Loss of ethylene, calculated barrier (electronic energies, gas phase; closed-shell steps only; ±0.7 kcal/mol)

(barrier; kcal/mol)
CCN1N[C@@H]2CS[C@@]1(SC)C2 → C=C.CS[C@@]12C[C@@H](CS1)NN2: 76.2
CCC(F)/C(S)=C\OC → C=C.COC/C(S)=C/F: 64.6
CCSC1=C(C)CBCC1O → C=C.CC1=C(S)C(O)CBC1: 75.3
C=C(CC)/C(CC)=N\C → C=C.C=C=C(CC)NC: 71.0
CCOC(N)=C=NC → C/N=C\C(N)=O.C=C: 37.9
C=C1COCCC1(CC)S[SiH3] → C=C.C=C1COCCC1S[SiH3]: 115.7